Calculated reactions (gas phase, electronic energies; reactants and products apart; machine-learned potential)

reactant: C[CH2:1]C(=O)C(N)=[NH:2]
product: C/[CH:1]=C(\[O-])C(=[NH2+])[NH2:2]
bonds: broken C1–H3; formed N2–H3
reaction energy: 22 ± 1 kcal/mol
barrier: 43 ± 1 kcal/mol

reactant: CC[C:1](C(=[NH:3])[NH2:4])=[O:2]
product: CC[C:1]1([OH:2])C(=[NH:4])[NH:3]1
bonds: broken N4–H5; formed C1–N3, O2–H5
reaction energy: 41 ± 1 kcal/mol
barrier: 55 ± 1 kcal/mol

reactant: CCC(=O)[C:1](=[NH:2])[NH2:3]
product: CCC(=O)[C:1]#[N:2].[NH3:3]
bonds: broken C1–N3, N2–H4; formed N3–H4
reaction energy: 18 ± 1 kcal/mol
barrier: 74 ± 1 kcal/mol

reactant: CC(P(C)[SH:2])=[C:1]=C=O
product: C/C(P(C)[S-:2])=[CH:1]\C#[O+]
bonds: broken S2–H3; formed C1–H3
reaction energy: -12 ± 1 kcal/mol
barrier: 9 ± 1 kcal/mol

reactant: C[C:1](=C=[C:2]=O)[P:3](S)[CH3:4]
product: C[C:1]#C[CH:2]=O.S[P:3]=[CH2:4]
bonds: broken C1–P3, C4–H5; formed C2–H5
reaction energy: 31 ± 1 kcal/mol
barrier: 48 ± 1 kcal/mol

reactant: C[C:1](=[C:2]=C=O)[P:3](C)[SH:4]
product: C[CH:1]1[C:2](=C=O)[P:3]1(C)=[S:4]
bonds: broken S4–H5; formed C1–H5, C2–P3
reaction energy: -10 ± 1 kcal/mol
barrier: 52 ± 2 kcal/mol

reactant: CC(P(C)[SH:3])=[C:1]=[C:2]=O
product: Cc1p(C)[s:3][c:2](=O)[cH:1]1
bonds: broken S3–H4; formed C1–H4, C2–S3
reaction energy: -44 ± 1 kcal/mol
barrier: 61 ± 1 kcal/mol

reactant: CC(=[C:1]=C=O)[P:2](S)[CH3:3]
product: C/C([C:1](=C=O)[CH3:3])=[P:2]\S
bonds: broken P2–C3; formed C1–C3
reaction energy: -13 ± 1 kcal/mol
barrier: 65 ± 1 kcal/mol

reactant: CC(P(S)[CH3:3])=[C:1]=[C:2]=O
product: CC1=[CH:1][C:2](=O)[CH2:3]P1S
bonds: broken C3–H4; formed C1–H4, C2–C3
reaction energy: -39 ± 1 kcal/mol
barrier: 97 ± 1 kcal/mol

reactant: BrC1=NN2SN2[C:2]1=[S:1].CC(CC#N)[SH:3]
product: C[C@H](CC#N)[S:3][C@:2]1([SH:1])C(Br)=NN2SN21
bonds: broken S3–H4; formed S1–H4, C2–S3
reaction energy: -15 ± 1 kcal/mol
barrier: 27 ± 1 kcal/mol

reactant: BrC1=NN2SN2[C:2]1=[S:1].CC(S)[CH2:3]C#[N:4]
product: C[C@@H](S)[CH:3]=C=[N:4][S:1][C@H:2]1C(Br)=NN2SN21
bonds: broken C3–H5; formed S1–N4, C2–H5
reaction energy: 20 ± 1 kcal/mol
barrier: 44 ± 1 kcal/mol